Computed barriers for different R in [R]C=C with boron trifluoride (electronic energies, gas phase; relative to separate molecules; lowest routes found; from a machine-learned potential, ±0.6 kcal/mol)

R = methylthio: C=CSC.FB(F)F → CSC(F)CB(F)F

barrier, reaction energy (kcal/mol)
- isopropyl  29.7  +14.0
- methylthio  30.1  +17.4
- bromo  39.0  +15.1
- ethynyl  39.6  +20.7
- trifluoromethyl  43.1  +17.1